Easiest reactions found, calculated (electronic energies, gas phase; reactants and products apart; closed-shell steps only; machine-learned potential)

{"reactant": "OCC1=CCN=CC1", "reactions_kcal_mol": [{"product": "OCC1=CCN2CC12", "barrier": 67.5, "reaction_energy": 21.1, "error": 0.6}, {"product": "C1=NCCC2(C1)CO2", "barrier": 71.6, "reaction_energy": 11.0, "error": 0.6}, {"product": "C1=C2COC(C2)NC1", "barrier": 79.2, "reaction_energy": 29.3, "error": 0.6}, {"product": "C=CC(CO)CC#N", "barrier": 82.8, "reaction_energy": -2.5, "error": 2.1}, {"product": "C=C1C=CN=CC1.O", "barrier": 85.0, "reaction_energy": 8.2, "error": 0.6, "type": "loss of water"}, {"product": "C1=CCN=CC1.C=O", "barrier": 90.5, "reaction_energy": 21.4, "error": 0.6, "type": "loss of formaldehyde"}]}

---

{"reactant": "CC#CSC=O.FC1=CCBC1", "reactions_kcal_mol": [{"product": "CC1=C(SC=O)BCC(F)=CC1", "barrier": 15.9, "reaction_energy": -43.1, "error": 0.9}, {"product": "CC([C]SC=O)B1CC=C(F)C1", "barrier": 16.3, "reaction_energy": 0.3, "error": 0.9, "type": "addition"}, {"product": "C=CC(F)(C=O)CBSC#CC", "barrier": 25.3, "reaction_energy": -21.9, "error": 0.9}, {"product": "C=C=C(SC=O)C1(F)CBCC1", "barrier": 37.3, "reaction_energy": -25.0, "error": 0.8, "type": "addition"}, {"product": "CC#C[S+]1COC2(F)C=C[BH-]1C2", "barrier": 38.7, "reaction_energy": -13.0, "error": 0.9}]}

---

{"reactant": "B[C@@H]1CCN[C@H](Br)C1", "reactions_kcal_mol": [{"product": "B.BrC1CC=CCN1", "barrier": 23.6, "reaction_energy": 32.6, "error": 0.6}, {"product": "BrC1CCBCCN1", "barrier": 50.1, "reaction_energy": -14.9, "error": 0.6}, {"product": "BN1CCCCC1Br", "barrier": 69.5, "reaction_energy": -35.0, "error": 0.6}, {"product": "B[C@H](C=C)C[C@H](N)Br", "barrier": 77.7, "reaction_energy": 12.2, "error": 0.6}]}

---

{"reactant": "C=CC1NSC1(C)C", "reactions_kcal_mol": [{"product": "C=CC=N.CC(C)=S", "barrier": 47.9, "reaction_energy": 2.3, "error": 2.1, "type": "retro-[2+2] cycloaddition"}, {"product": "C=C(C)SN/C=C/C", "barrier": 56.9, "reaction_energy": -4.2, "error": 0.6}]}

---

{"reactant": "C=C(O)C(O)=C=C(C)CC", "reactions_kcal_mol": [{"product": "C=C.C=C(O)C(O)C#CC", "barrier": 62.8, "reaction_energy": 33.3, "error": 0.5, "type": "loss of ethylene"}, {"product": "C=C(O)C#C/C(C)=C/C.O", "barrier": 75.1, "reaction_energy": 14.4, "error": 0.4, "type": "loss of water"}, {"product": "C.C=C(O)C(=O)C#CCC", "barrier": 77.2, "reaction_energy": 7.5, "error": 0.4, "type": "loss of methane"}]}

---

{"reactant": "CC1(C)CSSC1", "reactions_kcal_mol": [{"product": "CC(C)(C=S)CS", "barrier": 62.7, "reaction_energy": 19.4, "error": 2.1}, {"product": "CCC1(C)CS1=S", "barrier": 76.7, "reaction_energy": 24.6, "error": 0.5}]}